Computed reactions and their energies (electronic energies, gas phase; products apart; closed-shell steps only; from a machine-learned potential)

CCNC(=O)SN=O
1. CCN=C=O.O=NS; reaction energy 0.80 ± 0.02 eV
2. CC/N=C(/O)SN=O; reaction energy 0.79 ± 0.02 eV
3. C=C.N=C(O)SN=O; reaction energy 1.61 ± 0.03 eV


CC=C=C(C)N(S)CNC
1. C/C=C/C(C)=[N+](\[S-])CNC; reaction energy -0.84 ± 0.03 eV
2. C/C=C\C(C)=N\S.C=NC; reaction energy -0.15 ± 0.03 eV
3. CC#CCC.CN/C=N\S; reaction energy 0.22 ± 0.03 eV
4. CC1=CC(C)N(C)CN1S; reaction energy -1.36 ± 0.03 eV
5. C=C(NCNC)/C(S)=C\C; reaction energy -1.05 ± 0.03 eV


C=CC1C=C(N)N=CO1
1. C=C/C=C\C(N)=N/C=O; reaction energy -0.25 ± 0.03 eV
2. C=CC1=CC(N)=NCO1; reaction energy -0.37 ± 0.03 eV
3. C=CC1N=C(N)C=CO1; reaction energy -0.16 ± 0.03 eV
4. NC1=N[C@@H]2O[C@H]3[C@@H]2C[C@@H]13; reaction energy 0.66 ± 0.03 eV
5. C=C1[C@@H]2C(N)=NCO[C@H]12; reaction energy 0.97 ± 0.03 eV
6. NC1=N[C@@H]2C=C[C@H](C1)O2; reaction energy -0.48 ± 0.03 eV
7. C[C@@H]1[C@H]2OC=NC(=N)[C@@H]12; reaction energy 0.02 ± 0.03 eV


CCC(=O)C(N)C1=NCC1
1. C=NC(=C)C(N)C(=O)CC; reaction energy -0.03 ± 0.03 eV
2. C=C.CCC(=O)C(N)C#N; reaction energy 0.17 ± 0.03 eV
3. CC[C@@]1(O)N[C@@H]1C1=NCC1; reaction energy 0.79 ± 0.03 eV


C=C(CO)P(C)CN
1. CP1CNCC1CO; reaction energy -0.48 ± 0.02 eV
2. CP(CN)C1(C)CO1; reaction energy 0.50 ± 0.02 eV
3. C=C(CO)P(=C)(C)N; reaction energy 0.37 ± 0.02 eV
4. C=CP(C)CN.C=O; reaction energy 0.99 ± 0.02 eV


C/C(O)=C(\C)C1=NNC1C
1. CC(=O)/C(C)=C1\NNC1C; reaction energy 0.04 ± 0.03 eV
2. C/C=C(N=N)\C(C)=C(\C)O; reaction energy 0.26 ± 0.03 eV
3. CCNN=C=C(C)C(C)=O; reaction energy 0.14 ± 0.03 eV
4. CC(=O)[C@@H](C)C1=NN[C@@H]1C; reaction energy 0.00 ± 0.03 eV
5. C/C(O)=C(\C)[C-]1[NH+]=NC1C; reaction energy 1.27 ± 0.03 eV
6. C.C/C(O)=C(\C)C1=CN=N1; reaction energy 2.48 ± 0.03 eV


CC(C)C(CN)[SiH2]NO
1. CC(C)[C@@H](CN)[Si@H](N)O; reaction energy -3.70 ± 0.03 eV
2. C=CC(C)C.N[SiH2]NO; reaction energy -0.10 ± 0.03 eV
3. CC(C)C(CN)N[SiH2]O; reaction energy -3.21 ± 0.03 eV
4. C=C([SiH2]NO)C(C)C.N; reaction energy 0.53 ± 0.03 eV
5. CC(C)C(CN)[SiH]=N.O; reaction energy -0.51 ± 0.03 eV
6. CC(C)C(C=N)[SiH2]N.O; reaction energy -1.57 ± 0.03 eV
7. CC(C)CC[NH2+][SiH2][N-]O; reaction energy 1.06 ± 0.03 eV


C=COC(C)(Br)P1ON1OC
1. C=COC(C)(Br)/[P+]([O-])=N\OC; reaction energy -1.16 ± 0.03 eV
2. C=C(Br)P1ON1OC.CC=O; reaction energy 0.33 ± 0.03 eV


C/C=N/c1ccoc1
1. C[C@@H]1N=C2C=CO[C@H]21; reaction energy 1.59 ± 0.02 eV
2. C=CNc1ccoc1; reaction energy 0.23 ± 0.02 eV
3. C=C/N=C1/C=COC1; reaction energy 0.45 ± 0.02 eV
4. C#CC(C=O)/N=C/C; reaction energy 1.53 ± 0.02 eV
5. C=C=C(C=O)/N=C/C; reaction energy 1.21 ± 0.03 eV
6. C=C/N=C1\[CH-][O+]=CC1; reaction energy 2.34 ± 0.09 eV


CC[C@@H](C)[C@@]12CNCO[C@@H]1N2
1. C=NC[C@@]1([C@H](C)CC)N[C@H]1O; reaction energy 0.40 ± 0.03 eV


O=C1CC=C(S)C(F)N1
1. OC1=NC(F)C(S)=CC1; reaction energy 0.41 ± 0.03 eV
2. F.O=c1ccc(S)c[nH]1; reaction energy 0.08 ± 0.03 eV
3. F.O=C1CC=C(S)C=N1; reaction energy 1.05 ± 0.03 eV
4. O=C1CCC(=S)C(F)N1; reaction energy 0.02 ± 0.03 eV
5. O[C@@]12C[C@@H]1C(=S)[C@@H](F)N2; reaction energy 1.72 ± 0.03 eV
6. N=C1CC(/C(S)=C\F)O1; reaction energy 1.77 ± 0.03 eV
7. O[C@@]12C[C@@H]1C(S)=C(F)N2; reaction energy 1.77 ± 0.03 eV
8. C/C=C(/S)C(F)N=C=O; reaction energy 0.70 ± 0.03 eV


C[C@@H]1C[C@]2(C=N2)NOO1
1. CC1CC2(C=N2)[NH+]([O-])O1; reaction energy -0.40 ± 0.03 eV